Loss of water: 22 computed examples (gas phase, electronic energies; products apart; closed-shell steps only; from a machine-learned potential, ±0.6 kcal/mol)

reaction energy, barrier in kcal/mol
C[C@H]([Si@@H](C)[C@H](O)PCl)[Si@H](C)F>>C[C@H]([Si@@H](C)/C=P/Cl)[Si@H](C)F.O  1  51
C[C@H]([Si@@H](C)[C@H](O)PCl)[Si@H](C)F>>C[C@H]([Si@@H](C)/C=P\Cl)[Si@H](C)F.O  2  50
CC[C@H](O)CC[SiH2][C@](N)(F)Br>>C/C=C/CC[SiH2]C(N)(F)Br.O  13  74
CC1=NC1(N)O>>CC1=NC1=N.O  19  61
C=C1N[C@]1(O)[C@H](F)CN>>C=C1N=C1C(F)CN.O  23  62
CC1(O)CN=CO1>>Cc1cnco1.O  5  66
C=C(CF)[C@H](S)[C@H](C)O>>C=C(CF)/C(S)=C\C.O  12  71
CC(O)(C#N)CSCO>>C/C(C#N)=C/SCO.O  10  73
CC[C@H](O)CC[SiH2][C@](N)(F)Br>>C/C=C\CC[SiH2]C(N)(F)Br.O  14  70
CC(CCO)N(N)C=O>>C=CC(C)N(N)C=O.O  13  75
CN[C@]1(O)OC[C@@H]1CO>>C/N=C1/OCC1CO.O  10  56
CN(O)CC(O)F>>C/N=C/C(O)F.O  -22  63
CC1=C(O)PCCO1>>CC1=C=PCCO1.O  40  69
CC(=O)[C@H](C)[C@H]1O[C@@]1(N)O>>CC(=O)[C@H](C)[C@H]1OC1=N.O  22  64
C=CSC(O)S>>C=CSC=S.O  6  40
C#C[C@H](O)[C@@](S)(CC)N(C)O>>C#C[C@H](O)[C@@](S)(CC)N=C.O  -24  61
C=C[C@H](O)[C@@H](C)NO>>C=CC(O)C(C)=N.O  -28  64
COC(Cl)CN(C)O>>C=NCC(Cl)OC.O  -21  60
N/C=N/C(N)CO>>C=C(N)/N=C/N.O  7  78
CC1(O)CN=CO1>>C=C1CN=CO1.O  21  72
CC(O)(C#N)CSCO>>C=C(C#N)CSCO.O  13  77
C[C@H]1CCCC(=S)[C@@H]1O>>CC1=CC(=S)CCC1.O  8  75